Isomers, calculated energies in kcal/mol (electronic energies, gas phase; best shapes found; ±0.6 kcal/mol)

| isomer | energy |
|---|---|
| CNC(C)C(=O)CC#CSC | 0.0 |
| C=C(OC#CSC)C(C)NC | 28.1 |
| CN[C@H](C)[C@@]12C[C@]1(SC)[C]O2 | 61.9 |
| CN[C@H](C)[C@]12C[C@@]1([C]SC)O2 | 72.0 |
| C=C(OC1=C[S+]1[CH2-])C(C)NC | 75.5 |

| isomer | energy |
|---|---|
| CC(=O)/C(C)=C(\C)OC=O | 0.0 |
| CC(=O)/C(C)=C(/C)OC=O | 0.6 |
| C=C(OC=O)/C(C)=C(/C)O | 9.0 |
| C=C1OCOC1(C)C(C)=O | 12.2 |
| C[C@]12CC(=O)[C@@]1(C)OCO2 | 15.8 |
| C=C(O)C1(C)OCOC1=C | 23.2 |

| isomer | energy |
|---|---|
| N=C1CNN=C1C=C=O | 0.0 |
| NC1C=NN=C1C=C=O | 3.8 |
| O=C=CC1=NN[C@H]2N[C@@H]12 | 18.8 |
| O=C=C[C@]12N=NC[C@H]1N2 | 25.8 |

| isomer | energy |
|---|---|
| O=CC(=O)CCCCl | 0.0 |
| O=C1C[C@H](CCl)[C@@H]1O | 9.2 |
| O=C[C@@]1(O)C[C@@H]1CCl | 13.7 |
| O/C=C(\O)C/C=C/Cl | 16.2 |
| O[C@@H]1O[C@@]12C[C@@H]2CCl | 40.3 |